Isomers by computed energy, kcal/mol (gas phase, no zero-point energy; best shapes found; ±0.6 kcal/mol)

O=NOCC(F)(F)F  0
O=NOC(F)(F)CF  7
FN1OCC(F)(F)O1  46

CC(=N)NS  0
CC(=S)NN  6
CC1(N)NS1  11
C=C(S)NN  27
CC1(S)NN1  31

CO/C=N\C(=O)C#N  0
CO/C(C#N)=N\C=O  3
N#C/C(O)=N/C1CO1  13

C=NC(C)C(=S)C(O)O  0
CC1C(S)=C(O)ON1C  22
C[C@@H]1C(=S)[C@@H](O)ON1C  25
CC(/C([S-])=C/O)=[N+](\C)O  28
C=[N+]([O-])C(C)/C(S)=C/O  33
CC(C(=S)C=O)N(C)O  33